Calculated reactions (gas phase, electronic energies; relative to separate molecules; ±0.8 kcal/mol)

reactant: CNC1=[C:4](F)C1.C[BH:3]C(O)[C:2]#[CH:1]
product: C/[NH+]=C1\C[C:4]1(F)[C:2]1=[CH:1][BH-:3](C)C1O
bonds: formed C1-B3, C2-C4
barrier: 8.0 kcal/mol
reaction energy: -20.1 kcal/mol

reactant: C/[N:3]=[C:4]1/[C@@H]2C[C@@H]21.C[NH:1]/C=[CH:2]\CF
product: C/[N:1]=C/[C@@H:2](CF)[C@@:4]1([NH:3]C)[C@@H]2C[C@@H]21
bonds: broken N1-H5; formed C2-C4, H5-N3
barrier: 26.3 kcal/mol
reaction energy: -26.5 kcal/mol

reactant: C1[C@@H]2[C@H]1/[C:4]2=N\[CH3:3].CN/[CH:1]=[CH:2]\CF
product: CN[CH2:1][C@H:2](CF)[C@@:4]1(N=[CH2:3])[C@@H]2C[C@@H]21
bonds: broken C3-H5; formed C1-H5, C2-C4
barrier: 30.4 kcal/mol
reaction energy: -24.2 kcal/mol